Computed activation energies (gas phase, no zero-point energy; relative to separate molecules; closed-shell steps only)

{"reactant": "C[C@H]1N[C@H](N)C=C1Br", "reactions_kj_mol": [{"product": "CC1N=CC=C1Br.N", "barrier": 231, "error": 2, "type": "loss of ammonia"}, {"product": "CC(N)/C(Br)=C\\C=N", "barrier": 235, "error": 2}, {"product": "C#CC(C)NC=[NH2+].[Br-]", "barrier": 249, "error": 2, "type": "loss of bromide"}, {"product": "Cc1[nH]ccc1Br.N", "barrier": 265, "error": 2, "type": "loss of ammonia"}, {"product": "C[C@H]1NC=C[C@@]1(N)Br", "barrier": 279, "error": 2, "type": "[1,3] shift of a group"}, {"product": "C[C@H]1N[C@@H]2N[C@@H]2[C@H]1Br", "barrier": 333, "error": 2}, {"product": "C.Nc1cc(Br)c[nH]1", "barrier": 337, "error": 3, "type": "loss of methane"}]}


{"reactant": "C=CC(C)(Cl)N1CN1", "reactions_kj_mol": [{"product": "C=CC(=C)N1CN1.Cl", "barrier": 145, "error": 3, "type": "loss of hydrogen chloride"}, {"product": "C/C=C(/C)Cl.C1N=N1", "barrier": 162, "error": 2}, {"product": "C=CC(C)(Cl)/N=[NH+]/[CH2-]", "barrier": 186, "error": 2, "type": "ring opening"}, {"product": "C/C=C(/C)Cl.C1=NN1", "barrier": 245, "error": 2}]}


{"reactant": "C=C(/C=C(/C)O)C(C)Cl", "reactions_kj_mol": [{"product": "CC(=O)/C=C(\\C)C(C)Cl", "barrier": 101, "error": 3, "type": "[1,5] hydrogen shift"}]}


{"reactant": "C[C@H]1O[C@@](C)(F)[C@H]1S", "reactions_kj_mol": [{"product": "C/C=C\\S.CC(=O)F", "barrier": 243, "error": 2, "type": "retro-[2+2] cycloaddition"}, {"product": "C=C[C@H](S)[C@@](C)(O)F", "barrier": 264, "error": 2}, {"product": "C/C(F)=C/S.CC=O", "barrier": 281, "error": 2, "type": "retro-[2+2] cycloaddition"}, {"product": "C=C(F)[C@@H](S)[C@@H](C)O", "barrier": 306, "error": 2}]}


{"reactant": "CO[C@H]1C[C@@](NN)([C@@H](C)Cl)O1", "reactions_kj_mol": [{"product": "C=C(NN)C(C)Cl.COC=O", "barrier": 152, "error": 3, "type": "retro-[2+2] cycloaddition"}, {"product": "C=COC.CC(Cl)C(=O)NN", "barrier": 203, "error": 3, "type": "retro-[2+2] cycloaddition"}, {"product": "CO[C@H]1C[C@@]([NH2+]N)([C-](C)Cl)O1", "barrier": 311, "error": 3, "type": "[1,3] hydrogen shift"}]}


{"reactant": "C#C/C(=C\\C)[Si](C)(C)O", "reactions_kj_mol": [{"product": "C=C=C=CC.C[Si](C)=O", "barrier": 208, "error": 3}, {"product": "CC=C=C=C[Si](C)(C)O", "barrier": 231, "error": 3, "type": "[1,3] shift of a group"}, {"product": "C#C/C=C\\C.C[Si](C)=O", "barrier": 263, "error": 3}, {"product": "C.C#C/C(=C\\C)[Si](C)=O", "barrier": 271, "error": 3, "type": "loss of methane"}]}


{"reactant": "C=CC(CC)/N=C\\SC", "reactions_kj_mol": [{"product": "C=C.C=C/C=N/CSC", "barrier": 240, "error": 3, "type": "loss of ethylene"}, {"product": "CCC1(/N=C\\SC)CC1", "barrier": 278, "error": 3}, {"product": "C.C=C/C(CC)=N/C=S", "barrier": 289, "error": 3, "type": "loss of methane"}, {"product": "C=CC(CC)N[C]SC", "barrier": 300, "error": 3, "type": "[1,2] hydrogen shift"}]}


{"reactant": "OO.S=C=S", "reactions_kj_mol": [{"product": "OOC(=S)S", "barrier": 182, "error": 1, "type": "addition"}, {"product": "OOSC=S", "barrier": 292, "error": 2, "type": "addition"}]}